Computed reactions, easiest found (gas phase, no zero-point energy; relative to separate molecules; products apart, ions in contact; closed-shell steps only; from a machine-learned potential)

product, reaction energy, barrier (kJ/mol)

# CB1OCCC1(C)N
CBOCCC(C)=N	64 ± 2	270 ± 2
CB1OCC=C1C.N	29 ± 2	293 ± 2
C.CB1OCCC1=N	64 ± 2	311 ± 9
C.CC12CCOB1N2	233 ± 2	320 ± 3

# N=C(N)CF.NC(=S)C(=O)S
NC(=S)C(=O)[S-].NC(=[NH2+])CF	-9 ± 3	-2 ± 3
N=C(CF)NSC(N)C(=O)S	40 ± 3	181 ± 3
CF.N=C=N.NC(=S)C(O)=S	98 ± 3	334 ± 3

# CC(=O)C1C=C1SCN
C=N.CC(=O)C1CC1=S	46 ± 3	132 ± 3
C[C@@H]1O[C@]12C=C2SCN	129 ± 3	272 ± 3

# C=C(O)C(CC)ON
CC/C=C(/C)O.N=O	105 ± 2	195 ± 2
CCC(ON)C(C)=O	-45 ± 2	243 ± 2
C=C(O)C(=O)CC.N	-171 ± 2	299 ± 2